Isomers by computed energy, kJ/mol (electronic energies, gas phase; best shapes found; ±3 kJ/mol)

| isomer | energy |
|---|---|
| CCC(CCl)(O[SiH3])C(C)=O | 0 |
| CC(=O)CCC(CCl)O[SiH3] | 2 |
| C[C@@]1(O)CC[C@@]1(CCl)O[SiH3] | 55 |

| isomer | energy |
|---|---|
| C=CC(C)(O)C#CCOC | 0 |
| C=CC1(C)O/C1=C/COC | 3 |
| COC=C=C1[C@@H](C)[C@@]1(C)O | 57 |

| isomer | energy |
|---|---|
| C=C(C#CC(N)O)CC | 0 |
| CCC(C)=C=C=C(N)O | 1 |
| CC1(C#CC(N)O)CC1 | 32 |
| CCC(=C=C=CN)CO | 34 |
| CCC(C)=C=C1NC1O | 86 |

| isomer | energy |
|---|---|
| BOC(C)CN | 0 |
| [BH3-]/[O+]=C(\C)CN | 143 |
| [BH3-][OH+]C1(C)CN1 | 247 |

| isomer | energy |
|---|---|
| NCC1(CF)CN=C(Cl)S1 | 0 |
| NCC(=S)C(F)C/N=C\Cl | 89 |
| NC/C(=C/F)SC/N=C\Cl | 113 |
| C=NC(Cl)S/C(=C\F)CN | 133 |

| isomer | energy |
|---|---|
| CC[C@@H]1[C@H]2OC=C[C@@H]1CCO2 | 0 |
| C[C@@H]1C2=COCC[C@@H]2C[C@@H]1O | 1 |
| CCC1=COCCC1/C=C\O | 49 |
| CC[C@@]12COCC[C@@H]1[C@@H]2C=O | 69 |
| CCO/C=C(\C=C=CO)CC | 194 |